Calculated reaction energies (gas phase, no zero-point energy; products apart; from a machine-learned potential, ±0.6 kcal/mol)

C=C(C)O/C=N/CCC
* C#CC.CCCNC=O, ΔE 14.8 kcal/mol
* C=C=C.CCCNC=O, ΔE 16.1 kcal/mol
* C=C1CC(NCCC)O1, ΔE 11.5 kcal/mol
* C=C.C=NCOC(=C)C, ΔE 34.3 kcal/mol
* CCC/N=C/CC(C)=O, ΔE -13.3 kcal/mol
* C#CC.CCC/N=C/O, ΔE 26.4 kcal/mol
* C=C=C.CCC/N=C/O, ΔE 27.8 kcal/mol

CCCSC(C)(C)Cl
* C=C(C)SCCC.Cl, ΔE 18.7 kcal/mol
* C=CC.CC(C)(S)Cl, ΔE 23.7 kcal/mol
* CC(C)Cl.CCC=S, ΔE 20.5 kcal/mol
* C=C.CSC(C)(C)Cl, ΔE 26.0 kcal/mol

NC(=C=O)C(O)=S
* NC(=C=O)C(=O)S, ΔE 0.7 kcal/mol
* [NH2+]=C(C=O)C(=O)[S-], ΔE 14.0 kcal/mol
* NC#CO.O=C=S, ΔE 29.7 kcal/mol
* O=C1N/C1=C(/O)S, ΔE 41.8 kcal/mol
* NC=C=O.O=C=S, ΔE 1.6 kcal/mol